Calculated relative energies of isomers, kcal/mol (gas phase, electronic energies; best shapes found; from a machine-learned potential, ±0.6 kcal/mol)

N#CC(F)(Cl)C(N)=O < N#CC(F)(Cl)C(=N)O < NC(=O)C1(F)N=C1Cl < N#C[C@]1(F)O[C@]1(N)Cl
0.0, 12.2, 26.6, 29.2